Easiest reactions found, calculated (electronic energies, gas phase; products apart, ions in contact; ±0.6 kcal/mol)

C=CBC(C)=O
→ C=C[BH-](C)C#[O+]: ΔE = -10.2 kcal/mol; barrier 14.0 kcal/mol  ([1,2] shift of a group)
→ C=CB1OC1C: ΔE = -16.9 kcal/mol; barrier 41.5 kcal/mol
→ CC(=O)B1CC1: ΔE = 11.4 kcal/mol; barrier 50.4 kcal/mol
→ C=CBC(=C)O: ΔE = 2.4 kcal/mol; barrier 62.4 kcal/mol  ([1,3] hydrogen shift)
CCN(C)C(C)(N)Cl
→ CCN(C)C(C)=[NH2+].[Cl-]: ΔE = -3.9 kcal/mol; barrier 10.2 kcal/mol  (dissociation)
→ CCN(C)C(C)=N.Cl: ΔE = 5.7 kcal/mol; barrier 48.6 kcal/mol  (loss of hydrogen chloride)
→ C=C.CNC(C)(N)Cl: ΔE = 16.4 kcal/mol; barrier 73.1 kcal/mol  (loss of ethylene)
→ C=C(N)N(C)CC.Cl: ΔE = 15.4 kcal/mol; barrier 76.7 kcal/mol  (loss of hydrogen chloride)
NNC1=C(C=O)CC1O
→ N/N=C1/C(=C\O)CC1O: ΔE = -0.9 kcal/mol; barrier 13.1 kcal/mol  ([1,5] hydrogen shift)
→ C=C(C=O)/C(=C/O)NN: ΔE = -1.8 kcal/mol; barrier 28.7 kcal/mol  (ring opening)
→ NN[C@@]12O[C@@H]1C[C@H]2C=O: ΔE = 20.3 kcal/mol; barrier 56.6 kcal/mol
→ NN[C@@]12O[C@@H]1C/C2=C/O: ΔE = 28.9 kcal/mol; barrier 57.4 kcal/mol
→ C/C(C=O)=C(\C=O)NN: ΔE = -12.2 kcal/mol; barrier 77.9 kcal/mol
CBO/C(=N\C)NCC
→ CBO/C(=N\CC)NC: ΔE = 0.9 kcal/mol; barrier 48.2 kcal/mol  ([1,3] hydrogen shift)
→ CBO.CCN=C=NC: ΔE = 19.5 kcal/mol; barrier 50.7 kcal/mol
→ C=C.CBOC(=N)NC: ΔE = 20.3 kcal/mol; barrier 55.1 kcal/mol  (loss of ethylene)